Calculated relative energies of isomers, kJ/mol (electronic energies, gas phase; best shapes found; machine-learned potential, ±2 kJ/mol)

CC(F)CC(=O)C=O < C=C1O[C@H](F)C[C@@H]1O < O/C=C1\CCC(F)O1 < C=C(C=O)OC(C)F
0, 6, 15, 40

C=C1B(C)OC=C1C < C=B/C(C)=C(/C)C=O ≈ CB1C/C1=C(\C)C=O < C=BC/C=C(\C)C=O
0, 270, 270, 277